Lowest calculated barriers found (gas phase, no zero-point energy; relative to separate molecules; products apart, ions in contact; closed-shell steps only; from a machine-learned potential)

**NC1(Cl)CNOC1**
* Cl.N=C1CNOC1, barrier 26.1 ± 0.5 kcal/mol   energy change 17.2 ± 0.5 kcal/mol  (loss of hydrogen chloride)
* N[C@@H]1CON[C@@H]1Cl, barrier 57.0 ± 0.5 kcal/mol   energy change 2.7 ± 0.5 kcal/mol

---

**CCN(C)C1=NCC1**
* C=NC(=C)N(C)CC, barrier 37.1 ± 0.6 kcal/mol   energy change 5.6 ± 0.6 kcal/mol  (ring opening)
* CCN(C)C1=CCN1, barrier 88.2 ± 0.6 kcal/mol   energy change 14.5 ± 0.6 kcal/mol  ([1,3] hydrogen shift)

---

**CC(O)(Cl)CO**
* CC(=O)CO.Cl, barrier 28.3 ± 0.5 kcal/mol   energy change 10.4 ± 0.4 kcal/mol  (loss of hydrogen chloride)
* C=C(O)CO.Cl, barrier 37.5 ± 0.4 kcal/mol   energy change 23.6 ± 0.4 kcal/mol  (loss of hydrogen chloride)
* C[C@@H](O)[C@@H](O)Cl, barrier 56.1 ± 0.4 kcal/mol   energy change 1.8 ± 0.4 kcal/mol
* OCC(O)CCl, barrier 66.4 ± 0.5 kcal/mol   energy change 8.2 ± 0.4 kcal/mol
* CC1(Cl)CO1.O, barrier 74.6 ± 0.5 kcal/mol   energy change 30.9 ± 0.4 kcal/mol  (loss of water)
* C=C(Cl)CO.O, barrier 80.4 ± 0.4 kcal/mol   energy change 23.5 ± 0.4 kcal/mol  (loss of water)

---

**C=C(OP(C)S)SC**
* CP=S.CSC(C)=O, barrier 19.1 ± 0.6 kcal/mol   energy change 7.0 ± 0.6 kcal/mol
* C=C=O.CSP(C)S, barrier 37.8 ± 0.6 kcal/mol   energy change 12.6 ± 0.6 kcal/mol  (loss of ketene)
* C=C(O)SC.CP=S, barrier 37.8 ± 0.6 kcal/mol   energy change 28.9 ± 0.6 kcal/mol
* CSC(=O)CP(C)S, barrier 43.6 ± 0.6 kcal/mol   energy change -12.4 ± 0.6 kcal/mol  ([1,3] shift of a group)
* C=C=[S+]C.CP([O-])S, barrier 64.5 ± 0.6 kcal/mol   energy change 63.0 ± 0.6 kcal/mol  (dissociation)

---

**CCC(C)CC(C)(C)ON**
* CCC(C)CC(C)(C)[NH2+][O-], barrier 62.9 ± 2.1 kcal/mol   energy change 15.4 ± 0.7 kcal/mol  ([1,2] shift of a group)
* C=C(C)CC(C)CC.NO, barrier 63.6 ± 0.7 kcal/mol   energy change 18.0 ± 0.7 kcal/mol

---

**C[C@@H]1O[C@@H]2C=N[C@@]1(C)O2**
* CC=O.Cc1ncco1, barrier 25.2 ± 0.6 kcal/mol   energy change -2.6 ± 0.6 kcal/mol  (retro-[4+2] cycloaddition)
* C=C1N=C[C@H](O)O[C@H]1C, barrier 61.1 ± 0.6 kcal/mol   energy change 3.3 ± 0.6 kcal/mol
* [C-]#[N+][C@@]1(C)OCO[C@H]1C, barrier 67.8 ± 0.6 kcal/mol   energy change 11.6 ± 0.6 kcal/mol
* C=C1O[C@@H](C=N)O[C@H]1C, barrier 78.8 ± 0.7 kcal/mol   energy change 10.9 ± 0.6 kcal/mol

---

**C=C=C(/C=N/N=C)OC**
* C=N/N=C/C#CC.C=O, barrier 52.6 ± 0.6 kcal/mol   energy change 9.2 ± 0.6 kcal/mol  (loss of formaldehyde)
* C=C=C=C=NN=C.CO, barrier 86.2 ± 0.7 kcal/mol   energy change 36.0 ± 0.7 kcal/mol  (loss of methanol)

---

**ClC1=COPC1.O=C=C/C=N/O**
* O=C1C=CN(O)[C@@H]2OPC[C@]12Cl, barrier 23.1 ± 0.8 kcal/mol   energy change -38.3 ± 0.8 kcal/mol  ([4+2] cycloaddition)
* O=C1C=CN(O)[C@@]2(Cl)CPO[C@@H]12, barrier 24.2 ± 0.8 kcal/mol   energy change -35.1 ± 0.8 kcal/mol  ([4+2] cycloaddition)
* O=C=C[C@@H](N=O)[C@@H]1OPC[C@H]1Cl, barrier 34.8 ± 0.8 kcal/mol   energy change -6.7 ± 0.8 kcal/mol  (addition)
* O=C=C[C@@H](N=O)[C@H]1OPC[C@@H]1Cl, barrier 41.7 ± 0.8 kcal/mol   energy change -7.6 ± 0.8 kcal/mol  (addition)
* O=C=C[C@@H](N=O)[C@@]1(Cl)COPC1, barrier 43.0 ± 0.8 kcal/mol   energy change -3.2 ± 0.9 kcal/mol  (addition)
* O=C[C@@H](/C=N/O)[C@H]1OPC=C1Cl, barrier 48.0 ± 0.8 kcal/mol   energy change -19.7 ± 0.8 kcal/mol  (addition)
* O=C[C@@H](/C=N/O)[C@@H]1OPC=C1Cl, barrier 51.1 ± 0.9 kcal/mol   energy change -19.4 ± 0.8 kcal/mol  (addition)